Computed reactions and their energies (gas phase, no zero-point energy; reactants and products apart; closed-shell steps only)

Reactant: N/C(F)=C1\NOC=CO1
Product: N=C(O/C=C\[O-])C(=[NH2+])F
Reaction energy: +3.3 ± 2.1 kcal/mol

Reactant: N/C(F)=C1\NOC=CO1
Product: N=C1O[C@@H](C=O)[C@]1(N)F
Reaction energy: -49.9 ± 0.7 kcal/mol

Reactant: CSC1C=CNP1
Product: CSC1CC=[NH+][P-]1
Reaction energy: +15.1 ± 0.5 kcal/mol

Reactant: CSC1C=CNP1
Product: C1=CPNC1.C=S
Reaction energy: +31.9 ± 0.5 kcal/mol

Reactant: CSC1C=CNP1
Product: CSP/C=C\C=N
Reaction energy: +8.0 ± 0.5 kcal/mol

Reactant: CSC1C=CNP1
Product: CS/C(P)=C/C=N
Reaction energy: +17.4 ± 0.5 kcal/mol

Reactant: CSC1C=CNP1
Product: CS[C@@H]1[C@@H]2CNP12
Reaction energy: +19.0 ± 0.5 kcal/mol

Reactant: S[C@@H]1BN2[SiH2]NO[C@H]2C1
Product: B1SCCC2ON[SiH2]N12
Reaction energy: -22.2 ± 0.6 kcal/mol

Reactant: S[C@@H]1BN2[SiH2]NO[C@H]2C1
Product: SB1CCC2ON[SiH2]N12
Reaction energy: -26.9 ± 0.6 kcal/mol

Reactant: S[C@@H]1BN2[SiH2]NO[C@H]2C1
Product: SC1[BH2-][N+]2=C(C1)ON[SiH2]2
Reaction energy: +15.4 ± 0.6 kcal/mol

Reactant: S[C@@H]1BN2[SiH2]NO[C@H]2C1
Product: ON[SiH2]N1BC(S)C=C1
Reaction energy: +6.3 ± 0.6 kcal/mol

Reactant: S[C@@H]1BN2[SiH2]NO[C@H]2C1
Product: B1C=CC2ON[SiH2]N12.S
Reaction energy: +19.9 ± 0.6 kcal/mol

Reactant: C=NC(C)N=S.NCC1CNC1
Product: C=NC(C)NSN1CC(CN)C1
Reaction energy: -37.1 ± 0.8 kcal/mol

Reactant: CSC1=C(CN)C(C)NN1
Product: CSC1=[NH+][N-][C@@H](C)[C@H]1CN
Reaction energy: +13.2 ± 0.7 kcal/mol

Reactant: CCCC(F)S.NOC(=O)SN
Product: CCC[C@@H](F)S[C@@](O)(ON)SN
Reaction energy: +5.0 ± 0.9 kcal/mol

Reactant: CCCC(F)S.NOC(=O)SN
Product: CCCC(F)SC(=O)SN.NO
Reaction energy: +2.5 ± 0.8 kcal/mol

Reactant: CCCC(F)S.NOC(=O)SN
Product: CC[C@@H](C(=O)SN)[C@@H](F)S.NO
Reaction energy: +4.8 ± 0.8 kcal/mol

Reactant: C/C=C\C(CP)=N/C
Product: C/C=C\C1(NC)CP1
Reaction energy: +6.8 ± 0.6 kcal/mol

Reactant: C/C=C\C(CP)=N/C
Product: C=N/C(=C\CC)CP
Reaction energy: +2.6 ± 0.6 kcal/mol

Reactant: C/C=C\C(CP)=N/C
Product: C=C/C=C(/CP)NC
Reaction energy: +2.7 ± 0.6 kcal/mol

Reactant: C/C=C\C(CP)=N/C
Product: C=P.CCC=C=NC
Reaction energy: +34.9 ± 0.6 kcal/mol

Reactant: C/C=C\C(CP)=N/C
Product: CCC1PC/C1=N/C
Reaction energy: -5.2 ± 0.6 kcal/mol

Reactant: COOC1(C)BSOO1
Product: COBSOOC(C)=O
Reaction energy: -96.5 ± 0.6 kcal/mol